Calculated reactions, lowest barriers found (electronic energies, gas phase; products apart)

# C/C=C/C#CC(=O)F

| product | barrier (kcal/mol) | reaction energy (kcal/mol) |
|---|---|---|
| C/C=C/C(F)=C=C=O | 54.4 ± 0.6 | +8.0 ± 0.6 |
| CC1C=C=C=C(F)O1 | 65.4 ± 0.6 | +64.0 ± 0.6 |
| O=C(F)C#CC1CC1 | 69.5 ± 2.1 | +9.1 ± 0.6 |
| CC=C=C=C=C=O.F | 73.1 ± 0.6 | +41.9 ± 0.6 |
| CC1=CC1=C=C(O)F | 87.1 ± 0.6 | +55.7 ± 0.6 |